Ring opening: 6 computed examples (gas phase, electronic energies; machine-learned potential)

reaction energy in kcal/mol
- C[Si](C)(C)/C=C/C1CO1 → C=[O+][CH-]/C=C/[Si](C)(C)C: 36.8 ± 2.1
- CC1=C(C#N)OCC=C1 → C=C/C=C(/C)C(=O)C#N: 5.5 ± 0.6
- C=C1[C@H]2C=C[C@@]12C → C=C1C=CC=C1C: -61.5 ± 0.3
- CPOC1(C)NCS1 → CPO/C(C)=[NH+]/C[S-]: 15.2 ± 0.6
- CC1=C(N)CC1N → C=C(N)/C(C)=C/N: -9.7 ± 0.5
- BrC1(C2CN2)CC1 → [CH2-]/[NH+]=C/C1(Br)CC1: 20.4 ± 0.5